Easiest reactions found, calculated (gas phase, no zero-point energy; reactants and products apart; closed-shell steps only; from a machine-learned potential)

C/C(S)=C(\N)Cl.C=C1C2=NN(O)NNN12

| product | reaction energy (kJ/mol) | barrier (kJ/mol) |
|---|---|---|
| C[C@](S)(C(=N)Cl)[C@]1(C)C2=NN(O)NNN21 | -174 ± 4 | 95 ± 4 |
| C[C@@](S)(C[C@H]1C2=NN(O)NNN21)C(=N)Cl | -171 ± 4 | 125 ± 4 |

C=C1CCCC(CN)O1

| product | reaction energy (kJ/mol) | barrier (kJ/mol) |
|---|---|---|
| CC(=O)CCC/C=C/N | -18 ± 3 | 218 ± 3 |
| CC(=O)CC/C=C/CN | +5 ± 3 | 261 ± 3 |
| CC(=O)CC/C=C\CN | +11 ± 3 | 269 ± 3 |
| C=C(O)CC/C=C/CN | +56 ± 3 | 308 ± 3 |
| NCC1CCCC(=O)C1 | -75 ± 3 | 315 ± 9 |
| C[C@@]12C[C@@H]1C[C@H](CN)O2 | +50 ± 3 | 375 ± 9 |
| C=C1CCCCC(N)O1 | -8 ± 3 | 517 ± 3 |

NCNCN=C=C(Br)CO

| product | reaction energy (kJ/mol) | barrier (kJ/mol) |
|---|---|---|
| C=NCN.N#CC(Br)CO | -19 ± 3 | 98 ± 3 |
| C=NCN=C=C(Br)CO.N | +76 ± 3 | 203 ± 3 |
| C=O.NCNCNC#CBr | +173 ± 3 | 226 ± 3 |
| Br.NCN/C=N\C#CCO | +70 ± 3 | 271 ± 3 |

CC(C)(Cl)N(O)OOCF

| product | reaction energy (kJ/mol) | barrier (kJ/mol) |
|---|---|---|
| CC(C)(Cl)N=O.OOCF | +3 ± 3 | 186 ± 3 |